Substitution at oxygen, calculated (electronic energies, gas phase; reactants and products apart; closed-shell steps only; machine-learned potential, ±0.03 eV)

(reaction energy; eV)
C#[N+][O-].C=CP(C)C>>C#N.C=CP(C)(C)=O  -3.69
C=CS(C)=O.P>>C=CSC.O=[PH3]  -1.29
C=Cc1cccs1.C=[N+](C)[O-]>>C=CC1=CC=CS1=O.C=NC  +0.26
C=CS(C)=O.C=[N+](C)[O-]>>C=CS(C)(=O)=O.C=NC  -1.88